Ring opening: 5 computed examples (gas phase, no zero-point energy; ±2 kJ/mol)

(barrier, reaction energy; kJ/mol)
CC1NC=C1CO>>C/C=C(\C=N)CO  139  -79
CC1=C(S)C2(CO1)N=C[SiH2]2>>CC1=C(S)/C(=N\C=[SiH2])CO1  126  63
OC1=COC2N=C12>>O=C/C(O)=C1C=N\1  63  -99
CC1=C(C)C(N)([SiH3])O1>>CC(=O)/C(C)=C(/N)[SiH3]  25  -131
CCC1CN=C1COC=O>>C=N/C(=C/CC)COC=O  148  -2